Lowest calculated barriers found (gas phase, no zero-point energy; reactants and products apart; closed-shell steps only)

Start: CCOC1(Cl)CO1
→ CCOC(=O)CCl: activation energy 172 ± 2 kJ/mol   ΔE -159 ± 2 kJ/mol
→ CCOC(Cl)C=O: activation energy 215 ± 2 kJ/mol   ΔE -71 ± 2 kJ/mol
→ OCC1(Cl)CCO1: activation energy 329 ± 2 kJ/mol   ΔE -50 ± 2 kJ/mol

* * *

Start: NC1(OCO)CNCN=N1
→ NC1=NNCNC1.O=CO: activation energy 161 ± 3 kJ/mol   ΔE -75 ± 3 kJ/mol  (loss of formic acid)
→ N=NCNCC(=N)OCO: activation energy 200 ± 3 kJ/mol   ΔE 24 ± 3 kJ/mol
→ C=N.C=N/N=C(/N)OCO: activation energy 203 ± 3 kJ/mol   ΔE 78 ± 3 kJ/mol  (retro-[4+2] cycloaddition)
→ C=O.NC1(O)CNCN=N1: activation energy 206 ± 3 kJ/mol   ΔE 63 ± 3 kJ/mol  (loss of formaldehyde)
→ NC1=NN=CNC1.OCO: activation energy 221 ± 3 kJ/mol   ΔE -20 ± 3 kJ/mol
→ N=C1CNCN=N1.OCO: activation energy 226 ± 3 kJ/mol   ΔE 70 ± 3 kJ/mol

* * *

Start: C1=CCON=C1.CSC(C)OO
→ CS[C@@H](C)OO[C@H]1CC=NOC1: activation energy 210 ± 4 kJ/mol   ΔE -74 ± 4 kJ/mol  (addition)

* * *

Start: O=C1C[C@@H]2CN[C@@]1(O)[C@@H]2O
→ O=CC1CNC(O)=C(O)C1: activation energy 158 ± 3 kJ/mol   ΔE 44 ± 3 kJ/mol
→ NC[C@H]1CC(=O)C(=O)[C@@H]1O: activation energy 201 ± 3 kJ/mol   ΔE 28 ± 3 kJ/mol
→ O[C@@H]1[C@H]2CN3[C@](O)(C2)[C@]13O: activation energy 253 ± 3 kJ/mol   ΔE 82 ± 3 kJ/mol
→ O[C@@H]1[C@H]2CN[C@@]13O[C@@]3(O)C2: activation energy 280 ± 3 kJ/mol   ΔE 259 ± 3 kJ/mol
→ OC1=C[C@@H]2CN[C@@]1(O)[C@@H]2O: activation energy 349 ± 3 kJ/mol   ΔE 73 ± 3 kJ/mol  ([1,3] hydrogen shift)
→ O=CC1(O)NCCCC1=O: activation energy 370 ± 3 kJ/mol   ΔE 12 ± 3 kJ/mol

* * *

Start: C=C1[C]NO1.CCC1(O)CO1
→ C=C1C=NO1.CCC(=O)CO: activation energy -25 ± 3 kJ/mol   ΔE -257 ± 3 kJ/mol

* * *

Start: O[C@@]1(F)C[C@@]1(O)F
→ F.O=C(F)C[C]O: activation energy 224 ± 2 kJ/mol   ΔE 95 ± 2 kJ/mol  (loss of hydrogen fluoride)
→ F.O=C1CC1(O)F: activation energy 229 ± 2 kJ/mol   ΔE 87 ± 2 kJ/mol  (loss of hydrogen fluoride)

* * *

Start: C=C[C@@H](C)[C@H](N)[C@@H](C)C=N
→ C/C=C\C[C@H](N)[C@@H](C)C=N: activation energy 358 ± 9 kJ/mol   ΔE -5 ± 3 kJ/mol  ([1,3] shift of a group)
→ C#N.C=C[C@@H](C)[C@H](N)CC: activation energy 424 ± 3 kJ/mol   ΔE 36 ± 3 kJ/mol  (loss of hydrogen cyanide)
→ C=CCC.CC(C=N)C=N: activation energy 428 ± 3 kJ/mol   ΔE 78 ± 3 kJ/mol

* * *

Start: ClC#CC1=CNC1
→ C=C(C#CCl)C=N: activation energy 124 ± 2 kJ/mol   ΔE -76 ± 2 kJ/mol  (ring opening)
→ ClC=C=C1C=NC1: activation energy 347 ± 2 kJ/mol   ΔE -35 ± 2 kJ/mol  ([1,5] hydrogen shift)